Lowest calculated barriers found (gas phase, no zero-point energy; products apart; closed-shell steps only)

reaction, barrier, reaction energy (kcal/mol)
C[C@H](CCl)[C@@H](C)CS>>C=C(C)C(C)CS.Cl  59 ± 1  15 ± 1
C[C@H](CCl)[C@@H](C)CS>>C/C(=C\S)C(C)CCl.[H][H]  82 ± 2  32 ± 1
C[C@H](CCl)[C@@H](C)CS>>C/C=C(/C)CCl.CS  88 ± 2  21 ± 1